Computed activation energies (gas phase, electronic energies; relative to separate molecules; closed-shell steps only)

# OC(O)[C@@H](O)C[C@H](S)Cl
* Cl.OC(O)C(O)CC=S, barrier 42.2 ± 0.7 kcal/mol  (loss of hydrogen chloride)
* O.O=C[C@@H](O)C[C@H](S)Cl, barrier 47.5 ± 0.6 kcal/mol  (loss of water)
* O.O/C=C(/O)CC(S)Cl, barrier 75.3 ± 0.6 kcal/mol  (loss of water)
* O.OC(O)/C=C/C(S)Cl, barrier 76.0 ± 0.6 kcal/mol  (loss of water)

# NOC1(O)CN[SiH2]1
* N[SiH2]NCC(=O)O, barrier 28.5 ± 0.5 kcal/mol
* NO[SiH2]NC[C]O, barrier 30.5 ± 0.5 kcal/mol

# C=C=CC(O)=S.C=CC1CN1O
* C=C1C=C(O)S[C@@H]([C@@H]2CN2O)C1, barrier 15.3 ± 0.8 kcal/mol  ([4+2] cycloaddition)
* C=C1C=C(O)SC[C@@H]1[C@@H]1CN1O, barrier 21.1 ± 0.8 kcal/mol  ([4+2] cycloaddition)
* C=C=CC(=O)S[C@@H](C)[C@H]1CN1O, barrier 25.7 ± 0.9 kcal/mol  (addition)
* C=C1CC=CCN(O)C1C(O)=S, barrier 37.1 ± 2.2 kcal/mol
* C#C[C@@H](C(O)=S)[C@H](C)[C@@H]1CN1O, barrier 39.1 ± 0.8 kcal/mol  (addition)

# C=C(S)NO.Cl/C(Br)=C1\CO1
* ONC(=S)C[C@@]1([C@@H](Cl)Br)CO1, barrier 26.5 ± 0.8 kcal/mol  (addition)
* ONC(=S)C[C@@](Cl)(Br)[C@H]1CO1, barrier 27.7 ± 0.8 kcal/mol  (addition)

# CC(C)OC#CCON
* C=CC.NOCC=C=O, barrier 32.5 ± 0.6 kcal/mol  (loss of propene)
* C=C=COC(C)C.N=O, barrier 45.3 ± 0.7 kcal/mol
* CC(C)OC#COCN, barrier 96.9 ± 0.6 kcal/mol

# CC1CC2=NNN=C21.OC1=CNC1
* C[C@@H]1C[C@]2(C3(O)CNC3)N=NN=C12, barrier 36.1 ± 0.9 kcal/mol  (addition)
* CC1=C2C(=NNN2[C@@H]2NC[C@H]2O)C1, barrier 42.8 ± 0.9 kcal/mol  (addition)

# CCSC(ON)=C(C)C
* C=C.CC(C)C(=S)ON, barrier 42.6 ± 0.6 kcal/mol  (loss of ethylene)
* CC[S+]=C=C(C)C.N[O-], barrier 63.5 ± 2.1 kcal/mol  (dissociation)

# CC1=[O+]C(C(N)=O)OC1
* CC1=[O+]/C(=C(/N)O)OC1, barrier 59.7 ± 0.6 kcal/mol  ([1,3] hydrogen shift)
* CC1(CO)OC(N)=C=[O+]1, barrier 85.7 ± 0.6 kcal/mol